Loss of ethanol, calculated (gas phase, electronic energies; closed-shell steps only)

(barrier; kcal/mol)
- C=C(C)O/C(=C\C)OCC → C=C(C)OC#CC.CCO: 84.6 ± 0.4
- CCON1B(O)C1C → CC1=NB1O.CCO: 52.8 ± 0.6
- CCO/C(C)=C(\Cl)CN → C=C=C(Cl)CN.CCO: 78.4 ± 0.7
- C=CC(C)(CC)OCC → C=C/C(C)=C\C.CCO: 68.6 ± 0.4
- C/C=C/C(C)N(CC)OCC → C/C=N\C(C)/C=C/C.CCO: 63.1 ± 0.8